Calculated reactions, lowest barriers found (gas phase, electronic energies; reactants and products apart; closed-shell steps only)

Start: CC1=C(C#N)CC1

| product | barrier (kcal/mol) | reaction energy (kcal/mol) | kind |
|---|---|---|---|
| C=C(C)C(=C)C#N | 37.3 ± 0.5 | -6.0 ± 0.5 | ring opening |
| C=C1CCC1=C=N | 67.6 ± 0.5 | 29.6 ± 0.5 | [1,5] hydrogen shift |
| CC1=CCC1=C=N | 97.7 ± 0.5 | 30.5 ± 0.5 | [1,5] hydrogen shift |

* * *

Start: CC/C=C1/CCC(O)C1

| product | barrier (kcal/mol) | reaction energy (kcal/mol) | kind |
|---|---|---|---|
| C=C(CCC)CCC=O | 50.5 ± 0.4 | 6.7 ± 0.4 |  |
| C.C=CC1=CC(O)CC1 | 79.2 ± 2.0 | 15.1 ± 0.4 | loss of methane |
| CC/C=C(\C)CCC=O | 83.9 ± 0.4 | 6.2 ± 0.4 |  |
| CC/C=C(/CC)CC=O | 86.1 ± 0.4 | 6.4 ± 0.4 |  |

* * *

Start: C/N=C(\Cl)ON.Cn1[nH]cn[nH]o1

| product | barrier (kcal/mol) | reaction energy (kcal/mol) | kind |
|---|---|---|---|
| C/N=C(/ON)n1cn[nH]on1C.Cl | 41.9 ± 0.9 | -3.1 ± 0.9 |  |

* * *

Start: CC1=CSC(F)OC1

| product | barrier (kcal/mol) | reaction energy (kcal/mol) | kind |
|---|---|---|---|
| C=C(C)C=S.O=CF | 29.4 ± 0.6 | 10.6 ± 0.6 | retro-[4+2] cycloaddition |
| C/C(=C/SC=O)CF | 73.9 ± 0.6 | 1.3 ± 0.6 |  |
| CC1=COC1.FC=S | 89.8 ± 0.6 | 52.5 ± 0.6 |  |

* * *

Start: C#CC(N)(F)N(C)COC

| product | barrier (kcal/mol) | reaction energy (kcal/mol) | kind |
|---|---|---|---|
| C#CC(=N)N(C)COC.F | 33.8 ± 0.7 | 3.9 ± 0.7 | loss of hydrogen fluoride |
| C#CC(N)(F)OC.C=NC | 91.1 ± 2.1 | 16.9 ± 0.7 |  |
| C=C1NC1(F)N(C)COC | 91.4 ± 0.7 | 8.9 ± 0.7 |  |

* * *

Start: C=CN(O)CC(=C)SC

| product | barrier (kcal/mol) | reaction energy (kcal/mol) | kind |
|---|---|---|---|
| C=C(CC/C=N\O)SC | 36.0 ± 0.7 | -19.2 ± 0.6 | [3,3] sigmatropic shift |
| C=C/N=C/C(=C)SC.O | 58.1 ± 0.6 | -29.4 ± 0.6 | loss of water |
| C=C([CH-]/[N+](O)=C/C)SC | 70.3 ± 0.7 | 22.1 ± 0.7 | [1,4] hydrogen shift |
| C=C=NCC(=C)SC.O | 72.0 ± 0.7 | -17.1 ± 0.6 | loss of water |

* * *

Start: CCC(Br)CCC(C)=O

| product | barrier (kcal/mol) | reaction energy (kcal/mol) | kind |
|---|---|---|---|
| Br.CC/C=C/CC(C)=O | 53.0 ± 0.6 | 23.9 ± 0.7 | loss of hydrogen bromide |
| Br.C/C=C\CCC(C)=O | 56.9 ± 0.7 | 23.8 ± 0.7 | loss of hydrogen bromide |
| CCC(Br)C/C=C(/C)O | 73.8 ± 0.6 | 11.0 ± 0.6 | [1,3] hydrogen shift |
| C=CC(Br)CC.CC=O | 86.0 ± 0.6 | 32.4 ± 0.6 | loss of acetaldehyde |
| C.CCC(Br)CC=C=O | 91.7 ± 0.6 | 28.1 ± 0.6 | loss of methane |

* * *

Start: C=C[C@]1(OCCC)C[C@@H]1C

| product | barrier (kcal/mol) | reaction energy (kcal/mol) | kind |
|---|---|---|---|
| C=CC/C(=C\C)OCCC | 37.1 ± 0.4 | -8.9 ± 0.4 |  |
| C[C@H]1C[C@]12OC[C@@H](C)[C@H]2C | 91.4 ± 0.5 | -16.9 ± 0.4 |  |
| C[C@H]1CC[C@@]2(C[C@@H]2C)OC1 | 104.0 ± 0.5 | -22.2 ± 0.4 |  |

* * *

Start: C=C1CC(N)O1.CC(C)N=N

| product | barrier (kcal/mol) | reaction energy (kcal/mol) | kind |
|---|---|---|---|
| CC(C)=NN[C@]1(C)C[C@@H](N)O1 | 38.4 ± 0.8 | -30.6 ± 0.8 | addition |
| CC(C)N(N)CC1=CC(N)O1 | 47.7 ± 0.8 | -3.8 ± 0.8 | addition |

* * *

Start: CC1(S)CC1.NC1=C(Cl)OC1

| product | barrier (kcal/mol) | reaction energy (kcal/mol) | kind |
|---|---|---|---|
| CC1(S[C@]2(Cl)OC[C@H]2N)CC1 | 37.5 ± 0.8 | -33.5 ± 0.8 | addition |

* * *

Start: CC[C@H]1C[C@]1(Cl)CC

| product | barrier (kcal/mol) | reaction energy (kcal/mol) | kind |
|---|---|---|---|
| C=C(CC)C(Cl)CC | 53.8 ± 2.1 | -6.5 ± 0.6 |  |
| C/C=C1\CC1CC.Cl | 64.0 ± 0.6 | 28.8 ± 0.6 | loss of hydrogen chloride |
| CCC1=CC1CC.Cl | 72.0 ± 0.6 | 42.8 ± 0.6 | loss of hydrogen chloride |
| CC/C=C\C(Cl)CC | 72.7 ± 0.6 | -5.2 ± 0.6 |  |
| C/C=C(/Cl)CCCC | 76.2 ± 2.1 | -6.0 ± 0.6 |  |

* * *

Start: CC(C)C(C)(O)CO

| product | barrier (kcal/mol) | reaction energy (kcal/mol) | kind |
|---|---|---|---|
| C=C(CO)C(C)C.O | 65.8 ± 0.3 | 16.7 ± 0.3 | loss of water |
| C/C(=C\O)C(C)C.O | 70.7 ± 0.3 | 11.9 ± 0.3 | loss of water |
| C/C(=C/O)C(C)C.O | 74.0 ± 0.3 | 11.9 ± 0.3 | loss of water |
| C.CC(C)C(=O)CO | 83.0 ± 0.3 | 6.0 ± 0.3 | loss of methane |
| CC(=O)CO.CCC | 85.3 ± 0.3 | 9.1 ± 0.3 |  |
| CC(C)CC(C)(O)O | 97.4 ± 0.3 | -8.9 ± 0.3 |  |